Lowest calculated barriers found (gas phase, no zero-point energy; products apart; machine-learned potential)

From CCNC(=O)ON(BN)CN
1. CCNC(=O)OB(N)NCN; ΔE = -315 ± 3 kJ/mol; barrier 157 ± 3 kJ/mol
2. CCNC(=O)O.NB/N=C\N; ΔE = -117 ± 3 kJ/mol; barrier 203 ± 3 kJ/mol
3. CCNC1OB(N)N(CN)O1; ΔE = -43 ± 3 kJ/mol; barrier 224 ± 3 kJ/mol
4. CCN=C=O.NBN(O)CN; ΔE = 106 ± 3 kJ/mol; barrier 224 ± 3 kJ/mol
5. CC/N=C(/O)ON(BN)CN; ΔE = 101 ± 3 kJ/mol; barrier 242 ± 3 kJ/mol
6. C=N.CCNC(=O)ONBN; ΔE = 93 ± 3 kJ/mol; barrier 288 ± 3 kJ/mol
7. CCNC(=O)O.NB/N=C/N; ΔE = -128 ± 3 kJ/mol; barrier 326 ± 9 kJ/mol